Computed reactions, easiest found (gas phase, electronic energies; reactants and products apart)

Reactions of COCCN=[N+]=[N-].[SiH4]
1. COCCN([SiH3])[NH+]=[N-]; Ea = 38.0 ± 0.6 kcal/mol, energy change -1.2 ± 0.6 kcal/mol  (addition)
2. COCCN[SiH3].N#N; Ea = 40.4 ± 0.6 kcal/mol, energy change -88.4 ± 0.6 kcal/mol


Reactions of COCN=[N+]=[N-].[SiH4]
1. COCN([SiH3])N=N; Ea = 23.3 ± 0.5 kcal/mol, energy change -32.9 ± 0.5 kcal/mol  (addition)
2. COCN([SiH3])[NH+]=[N-]; Ea = 36.7 ± 0.5 kcal/mol, energy change -2.1 ± 0.5 kcal/mol  (addition)
3. COCN[SiH3].N#N; Ea = 39.3 ± 0.5 kcal/mol, energy change -90.7 ± 0.5 kcal/mol


Reactions of CN(C)C.CN=[N+]=[N-]
1. C[N-][N+](C)(C)C.N#N; Ea = 35.9 ± 0.6 kcal/mol, energy change -9.4 ± 0.6 kcal/mol  (substitution at nitrogen)


Reactions of CN=[N+]=[N-].CP(C)C
1. C/N=N/N=P(C)(C)C; Ea = 13.2 ± 0.6 kcal/mol, energy change -14.1 ± 0.6 kcal/mol  (addition)
2. CN=P(C)(C)C.N#N; Ea = 27.2 ± 0.6 kcal/mol, energy change -65.1 ± 0.6 kcal/mol  (substitution at nitrogen)
3. C=N/N=N/C.CPC; Ea = 67.5 ± 2.1 kcal/mol, energy change +23.3 ± 0.6 kcal/mol
4. C/N=N\N(C)P(C)C; Ea = 73.5 ± 0.6 kcal/mol, energy change +0.3 ± 0.6 kcal/mol